Lowest calculated barriers found (gas phase, no zero-point energy; products apart; machine-learned potential, ±0.7 kcal/mol)

{"reactant": "C=CCC(=N)OCS(C)=O", "reactions_kcal_mol": [{"product": "C=CCC1(N)OC[S+]([CH2-])O1", "barrier": 48, "reaction_energy": 16}, {"product": "C=CCC(=N)OC[S+]([CH2-])O", "barrier": 55, "reaction_energy": 29, "type": "[1,3] hydrogen shift"}, {"product": "C=CCC#N.CS(=O)CO", "barrier": 58, "reaction_energy": 6}]}